Calculated reactions, lowest barriers found (gas phase, no zero-point energy; reactants and products apart; closed-shell steps only; machine-learned potential)

Reactions of BN1[C@H](C)NC[C@]1(C)CF
→ BNC(C)(CF)C/N=C/C: barrier 272 ± 3 kJ/mol   ΔE 29 ± 3 kJ/mol
→ BNC(C)(CF)CNC=C: barrier 278 ± 3 kJ/mol   ΔE 57 ± 3 kJ/mol
→ BNC(C)(CF)C/N=C\C: barrier 286 ± 3 kJ/mol   ΔE 54 ± 3 kJ/mol
→ BN(C=C)C(C)(CN)CF: barrier 320 ± 3 kJ/mol   ΔE 95 ± 3 kJ/mol
→ BNC(C)NCC(=C)CF: barrier 386 ± 3 kJ/mol   ΔE 73 ± 3 kJ/mol
→ BN1C=NCC1(C)CF.C: barrier 399 ± 9 kJ/mol   ΔE 36 ± 3 kJ/mol  (loss of methane)
→ BNC(C)NC/C(C)=C\F: barrier 430 ± 3 kJ/mol   ΔE 58 ± 3 kJ/mol
→ BN([C@@H](C)CF)[C@H](C)N=C: barrier 471 ± 3 kJ/mol   ΔE 95 ± 3 kJ/mol

* * *

Reactions of BC(O)/C(=C\S)NSC
→ B/C=C(/C=S)NSC.O: barrier 166 ± 3 kJ/mol   ΔE 4 ± 3 kJ/mol  (loss of water)
→ CS[NH+]1[BH2-]C(O)C12CS2: barrier 172 ± 3 kJ/mol   ΔE -34 ± 3 kJ/mol
→ C=S.N=C1C[SH+][BH2-]C1O: barrier 186 ± 3 kJ/mol   ΔE 6 ± 3 kJ/mol
→ CSN=C=CS.[BH2-]=C[OH2+]: barrier 313 ± 3 kJ/mol   ΔE 363 ± 3 kJ/mol

* * *

Reactions of CNC#CSC(O)(S)CO
→ C[NH+]=C=C[S-].O=C(S)CO: barrier 99 ± 3 kJ/mol   ΔE 60 ± 3 kJ/mol
→ CNC=C=S.OCC(O)=S: barrier 106 ± 3 kJ/mol   ΔE 9 ± 3 kJ/mol
→ CNC=C=S.O=C(S)CO: barrier 117 ± 3 kJ/mol   ΔE -8 ± 3 kJ/mol
→ CNC#CS.O=C(S)CO: barrier 163 ± 3 kJ/mol   ΔE 34 ± 3 kJ/mol
→ CNC#CSC(=S)CO.O: barrier 169 ± 3 kJ/mol   ΔE 27 ± 3 kJ/mol  (loss of water)
→ CNC=C=S.O/C=C(\O)S: barrier 202 ± 3 kJ/mol   ΔE 49 ± 3 kJ/mol

* * *

Reactions of C[C@]1(O)OC[C@@H]1Br
→ CC(=O)C(Br)CO: barrier 166 ± 2 kJ/mol   ΔE -60 ± 2 kJ/mol
→ C=C(O)C(Br)CO: barrier 233 ± 2 kJ/mol   ΔE -5 ± 2 kJ/mol
→ C/C(O)=C\Br.C=O: barrier 235 ± 2 kJ/mol   ΔE 83 ± 2 kJ/mol  (retro-[2+2] cycloaddition)
→ C=CBr.CC(=O)O: barrier 255 ± 2 kJ/mol   ΔE -32 ± 2 kJ/mol  (retro-[2+2] cycloaddition)
→ Br.CC1(O)C=CO1: barrier 298 ± 2 kJ/mol   ΔE 108 ± 2 kJ/mol  (loss of hydrogen bromide)
→ CC(=O)OCCBr: barrier 322 ± 2 kJ/mol   ΔE -103 ± 2 kJ/mol

* * *

Reactions of CC1=C(N)CC(O)CN1N
→ C=C(N)C(C)N(N)CC=O: barrier 224 ± 3 kJ/mol   ΔE 64 ± 3 kJ/mol
→ CC1=C([NH3+])[CH-]C(O)CN1N: barrier 336 ± 3 kJ/mol   ΔE 278 ± 3 kJ/mol  ([1,3] hydrogen shift)
→ C/C(N)=C(/C)N(N)CC=O: barrier 391 ± 3 kJ/mol   ΔE 57 ± 3 kJ/mol

* * *

Reactions of C=CC(=C)/C=C\O
→ C=C/C(C)=C/C=O: barrier 100 ± 1 kJ/mol   ΔE -38 ± 1 kJ/mol  ([1,5] hydrogen shift)
→ C=C1[C@H](C)[C@@H]1C=O: barrier 179 ± 1 kJ/mol   ΔE 54 ± 1 kJ/mol
→ CC1C/C1=C/C=O: barrier 193 ± 9 kJ/mol   ΔE 48 ± 1 kJ/mol
→ O=CC=C1CCC1: barrier 236 ± 9 kJ/mol   ΔE -3 ± 1 kJ/mol
→ C=C1C=COCC1: barrier 276 ± 2 kJ/mol   ΔE -49 ± 1 kJ/mol

* * *

Reactions of ONC1(F)CCSC1
→ F.O/N=C1\CCSC1: barrier 187 ± 2 kJ/mol   ΔE 16 ± 2 kJ/mol  (loss of hydrogen fluoride)
→ F.ONC1=CCSC1: barrier 218 ± 2 kJ/mol   ΔE 70 ± 3 kJ/mol  (loss of hydrogen fluoride)
→ F.ONC1=CSCC1: barrier 285 ± 2 kJ/mol   ΔE 70 ± 2 kJ/mol  (loss of hydrogen fluoride)
→ CSCC/C(F)=N/O: barrier 409 ± 2 kJ/mol   ΔE 38 ± 2 kJ/mol
→ CCSC/C(F)=N\O: barrier 436 ± 2 kJ/mol   ΔE 42 ± 2 kJ/mol

* * *

Reactions of C=C1CC(C)(F)C(=S)O1
→ C=C1C=C(C)C(=S)O1.F: barrier 234 ± 3 kJ/mol   ΔE 0 ± 3 kJ/mol  (loss of hydrogen fluoride)
→ C=C1CC(=C)C(=S)O1.F: barrier 252 ± 3 kJ/mol   ΔE 51 ± 3 kJ/mol  (loss of hydrogen fluoride)
→ C=C1CS/C(=C(/C)F)O1: barrier 300 ± 9 kJ/mol   ΔE 61 ± 3 kJ/mol  ([3,3] sigmatropic shift)
→ C#CCC(C)(F)C(O)=S: barrier 334 ± 3 kJ/mol   ΔE 98 ± 3 kJ/mol
→ C=C=CC(C)(F)C(O)=S: barrier 366 ± 3 kJ/mol   ΔE 102 ± 3 kJ/mol

* * *

Reactions of C[C@H]1C[C@@H](N)[C@@H]1F
→ CC(C)C(F)C=N: barrier 271 ± 9 kJ/mol   ΔE -26 ± 2 kJ/mol
→ C=CC.N/C=C\F: barrier 275 ± 9 kJ/mol   ΔE 96 ± 2 kJ/mol  (retro-[2+2] cycloaddition)
→ CC1C=C(N)C1.F: barrier 279 ± 2 kJ/mol   ΔE 55 ± 2 kJ/mol  (loss of hydrogen fluoride)
→ CC1=CC(N)C1.F: barrier 280 ± 2 kJ/mol   ΔE 73 ± 2 kJ/mol  (loss of hydrogen fluoride)
→ C[C@H]1C[C@@H]([NH3+])[C-]1F: barrier 308 ± 2 kJ/mol   ΔE 298 ± 2 kJ/mol  ([1,3] hydrogen shift)

* * *

Reactions of CSC#CBr
→ CC(Br)=C=S: barrier 270 ± 9 kJ/mol   ΔE -85 ± 2 kJ/mol  ([1,3] shift of a group)

* * *

Reactions of C=C=C(COOC)OCC
→ C=C.C=CC(=O)COOC: barrier 199 ± 2 kJ/mol   ΔE -19 ± 2 kJ/mol  (loss of ethylene)
→ COOCC1=CCCCO1: barrier 434 ± 2 kJ/mol   ΔE -148 ± 2 kJ/mol

* * *

Reactions of CB1CC1(O)F.CB1CSS1
→ CB([S-])C[S+]1B(C)CC1(O)F: barrier 70 ± 4 kJ/mol   ΔE -102 ± 3 kJ/mol